Calculated relative energies of isomers, eV (electronic energies, gas phase; best shapes found; ±0.03 eV)

| isomer | energy |
|---|---|
| CN[C@@]1(C)CC[C@@H](SC)C1 | 0.00 |
| CCC(C/C(C)=N/C)SC | 0.26 |
| C/N=C(\C)CCC(C)SC | 0.27 |

| isomer | energy |
|---|---|
| C#CBN1CNC(O)C1 | 0.00 |
| C#CBN(CN)CC=O | 0.34 |
| C#CBN(/C=C/O)CN | 0.58 |